[3,3] sigmatropic shift: 6 computed examples (gas phase, electronic energies; closed-shell steps only)

(reaction energy; kJ/mol)
C=NSCC(=S)CC → C=C(CC)SCN=S: +76 ± 9
CC(=O)SCC#CC=C=S → C=C=C(C=C=S)OC(C)=S: +65 ± 3
C=CN(O)C(C)C(=O)Br → C/C=C(/Br)OC/C=N\O: +59 ± 3
C=CCC(C)(C#N)ON → C=CCN=C=C(C)ON: +158 ± 3
C#CCC(=C=O)C(=O)C=O → C=C=COC(=C=C=O)C=O: +139 ± 2
C#CCC(=C=O)C(=O)C=O → C=C=COC#CC(=O)C=O: +209 ± 2